Lowest calculated barriers found (gas phase, no zero-point energy; products apart; machine-learned potential, ±0.6 kcal/mol)

Start: N=C1CC(O)=C1CF

| product | barrier (kcal/mol) | reaction energy (kcal/mol) | kind |
|---|---|---|---|
| C=C1C(=N)CC1=O.F | 36 | 6 | loss of hydrogen fluoride |
| C=C1C(=N)C=C1O.F | 71 | 14 | loss of hydrogen fluoride |
| CC(=N)C(=C=O)CF | 76 | -11 |  |
| C/C(O)=C(\C#N)CF | 80 | -23 |  |
| NC1=C(CF)C(=O)C1 | 81 | -14 | [1,5] hydrogen shift |